Calculated reactions, lowest barriers found (gas phase, no zero-point energy; relative to separate molecules; products apart, ions in contact; closed-shell steps only)

CO[C@]1(Br)OC[C@@H](O)O1

| product | barrier (kJ/mol) | reaction energy (kJ/mol) |
|---|---|---|
| COC(O)(Br)OCC=O | 219 ± 3 | 35 ± 3 |
| COC(Br)(OC)OC=O | 396 ± 3 | 26 ± 3 |


NC12CC=C1CCO2

| product | barrier (kJ/mol) | reaction energy (kJ/mol) |
|---|---|---|
| C=CC1=C(N)OCC1 | 107 ± 2 | -121 ± 2 |
| N=C1CC=C1CCO | 149 ± 2 | -51 ± 2 |
| NC1=C(CC=O)CC1 | 239 ± 2 | -73 ± 2 |
| NC(=O)CC=C1CC1 | 273 ± 9 | -86 ± 2 |


CN(CO)SC(C)(O)F

| product | barrier (kJ/mol) | reaction energy (kJ/mol) |
|---|---|---|
| CC(=O)SN(C)CO.F | 133 ± 3 | 4 ± 3 |
| C=O.CNSC(C)(O)F | 172 ± 3 | 94 ± 3 |
| C=NCO.CC(O)(F)S | 264 ± 9 | 71 ± 3 |


C=C=C1NC1=O.COC(=O)Br

| product | barrier (kJ/mol) | reaction energy (kJ/mol) |
|---|---|---|
| C=C(C1=NC1=O)C(O)(Br)OC | 100 ± 3 | -98 ± 3 |
| C#C[C@]1(O[C@H](Br)OC)NC1=O | 229 ± 3 | 24 ± 3 |
| COC1(Br)OCC#CNC1=O | 251 ± 3 | -17 ± 3 |


C/C(CS)=C1\CCN1C

| product | barrier (kJ/mol) | reaction energy (kJ/mol) |
|---|---|---|
| C[C@H]1CS[C@]12CCN2C | 161 ± 3 | -16 ± 3 |


C[C@H]1C(=O)[C@@H]2C(=O)NCN21

| product | barrier (kJ/mol) | reaction energy (kJ/mol) |
|---|---|---|
| CCC(=O)C1N=CNC1=O | 253 ± 9 | -77 ± 3 |
| CC1C(=O)C2C([O-])=NC[NH+]12 | 329 ± 3 | 133 ± 3 |


C[C@@H](Cl)N(C)[C@H](C)SN

| product | barrier (kJ/mol) | reaction energy (kJ/mol) |
|---|---|---|
| C=CN(C)C(C)SN.Cl | 110 ± 3 | 80 ± 3 |
| CC(=S)N(C)C(C)Cl.N | 225 ± 3 | -26 ± 3 |
| C[C@@H](Cl)N(C)[C@H](C)[NH2+][S-] | 235 ± 9 | 65 ± 3 |
| C=C[NH+](C)C(C)SN.[Cl-] | 295 ± 3 | 125 ± 3 |
| C/C=N/C(C)SN.CCl | 331 ± 3 | 64 ± 3 |


C=N[C@](C)(CC)O[C@@H](C)Cl

| product | barrier (kJ/mol) | reaction energy (kJ/mol) |
|---|---|---|
| C=COC(C)(CC)N=C.Cl | 159 ± 3 | 88 ± 3 |
| CC(=O)Cl.CC/C(C)=N/C | 168 ± 3 | -8 ± 3 |
| C/N=C(\C)OC(C)Cl.C=C | 225 ± 3 | 73 ± 3 |
| CC/C(C)=N\COC(C)Cl | 252 ± 3 | -13 ± 3 |


O=C1CC2=NCCC(O1)S2

| product | barrier (kJ/mol) | reaction energy (kJ/mol) |
|---|---|---|
| O=CCCN1C(=O)CC1=S | 178 ± 3 | -23 ± 3 |
| O=C1CC2=NCC[CH-][S+]2O1 | 180 ± 3 | 95 ± 3 |
| C=COC(=O)CC(=S)N=C | 197 ± 3 | 58 ± 3 |
| O[C@]12C[C@]13N=CC[C@H](O2)S3 | 291 ± 3 | 169 ± 3 |
| OC1=CC2=NCCC(O1)S2 | 297 ± 3 | 107 ± 3 |
| C=C1N=CCC(OC=O)S1 | 299 ± 3 | 4 ± 3 |
| O=C1CC2=NCC(CO1)S2 | 328 ± 3 | 26 ± 3 |


C[C@H](O)[C@@H](N)N=N

| product | barrier (kJ/mol) | reaction energy (kJ/mol) |
|---|---|---|
| CC=O.N/C=N/N | 133 ± 2 | 33 ± 2 |
| C=CO.N/C=N/N | 215 ± 2 | 71 ± 2 |
| CC(O)C=N.N=N | 255 ± 2 | 88 ± 2 |
| CC(O)/C(N)=N\N | 278 ± 2 | -42 ± 2 |


C1C[C@H]2N[C@H]2CO1

| product | barrier (kJ/mol) | reaction energy (kJ/mol) |
|---|---|---|
| NC1C=CCOC1 | 291 ± 2 | -46 ± 2 |
| NC1C=COCC1 | 310 ± 2 | -66 ± 2 |
| C=C[C@H]1N[C@H]1CO | 325 ± 2 | 41 ± 2 |
| CCOCC1C=N1 | 441 ± 2 | 116 ± 2 |


C=C(CN)[C@H](O)[C@H](C)CC

| product | barrier (kJ/mol) | reaction energy (kJ/mol) |
|---|---|---|
| CC[C@@H](C)[C@@H](O)[C@]1(C)CN1 | 321 ± 3 | 30 ± 3 |
| C=CCN.CCC(C)C=O | 367 ± 3 | 59 ± 3 |